Computed reactions, easiest found (gas phase, no zero-point energy; reactants and products apart)

**C=CC(S)(S)Br.FC#C[C-]1C2O[S+]12**
* FC1=C=C2SO[C@H]2C[C@@H]1C(S)(S)Br, ΔE = -34.9 ± 0.9 kcal/mol; barrier 24.5 ± 0.9 kcal/mol
* [CH2-]C(C(F)=C=C1C2O[S+]12)C(S)(S)Br, ΔE = +12.8 ± 2.2 kcal/mol; barrier 25.2 ± 1.0 kcal/mol  (addition)
* C=C[C@](S)(Br)S[C@@H]1OSC1=C=CF, ΔE = -35.3 ± 0.9 kcal/mol; barrier 28.2 ± 2.2 kcal/mol

* * *

**C=N/C=N\C(N)CC**
* CCC1[N-]C=NC[NH2+]1, ΔE = +13.1 ± 0.6 kcal/mol; barrier 20.3 ± 0.6 kcal/mol  (ring closure (ring of 6))
* CCC/N=C\N=C\N, ΔE = -13.6 ± 0.6 kcal/mol; barrier 55.7 ± 0.6 kcal/mol  ([1,5] shift of a group)
* C=NC=N.CCC=N, ΔE = +17.1 ± 0.6 kcal/mol; barrier 57.4 ± 0.6 kcal/mol
* C=C.C=NC/N=C/N, ΔE = +23.7 ± 0.6 kcal/mol; barrier 61.1 ± 0.6 kcal/mol  (loss of ethylene)

* * *

**CCN(OC(F)CN)C(C)=O**
* CC/N=C(\C)O.NCC(=O)F, ΔE = -27.1 ± 0.8 kcal/mol; barrier 50.0 ± 0.8 kcal/mol
* C/C=N/C(C)=O.NCC(O)F, ΔE = -19.3 ± 0.8 kcal/mol; barrier 62.1 ± 0.8 kcal/mol
* CCNOC(F)CNC(C)=O, ΔE = -4.4 ± 0.8 kcal/mol; barrier 69.1 ± 0.8 kcal/mol
* CCN(O)C(C)=O.N/C=C\F, ΔE = +21.1 ± 0.8 kcal/mol; barrier 73.2 ± 0.8 kcal/mol

* * *

**C=CC1CCC=NC1**
* C=NC1CC=CCC1, ΔE = -0.4 ± 0.6 kcal/mol; barrier 49.4 ± 0.6 kcal/mol  ([3,3] sigmatropic shift)
* C=CC=C.C=CN=C, ΔE = +42.2 ± 0.6 kcal/mol; barrier 64.3 ± 0.6 kcal/mol  (retro-[4+2] cycloaddition)
* C=C/C=C/CCN=C, ΔE = +19.1 ± 0.6 kcal/mol; barrier 85.2 ± 0.6 kcal/mol

* * *

**N#CC1=NOO1.N/N=C(/F)P**
* N=NC(F)(P)C(=N)C1=NOO1, ΔE = -6.0 ± 0.8 kcal/mol; barrier 25.8 ± 0.8 kcal/mol  (addition)
* N#CC1(N(N)C(F)=P)NOO1, ΔE = +4.5 ± 0.8 kcal/mol; barrier 36.3 ± 0.8 kcal/mol  (addition)
* N#C[C@]1([C@](F)(P)N=N)NOO1, ΔE = +5.8 ± 0.8 kcal/mol; barrier 48.3 ± 0.8 kcal/mol  (addition)

* * *

**N/C=C/OO**
* NC(O)C=O, ΔE = -72.8 ± 0.4 kcal/mol; barrier 10.1 ± 2.0 kcal/mol  ([1,3] shift of a group)